Lowest calculated barriers found (electronic energies, gas phase; reactants and products apart; closed-shell steps only)

reaction, reaction energy, barrier (kcal/mol)
Cn1nc(Br)c(=S)s1.NCN/N=C\Cl >> CN1N=C(Br)C(S)(N(CN)/N=C\Cl)S1  7.7 ± 1.0  34.9 ± 1.0
Cn1nc(Br)c(=S)s1.NCN/N=C\Cl >> CN1N=C(Br)[C@@H](S[C@H](Cl)/N=N/CN)S1  7.1 ± 1.0  35.0 ± 1.1
CC(C)(Br)C=N.NOC(O)F >> CC(C)(Br)[C@@H](N)NO[C@@H](O)F  -18.2 ± 0.8  46.3 ± 0.8
CC(C)(Br)C=N.NOC(O)F >> CC(C)(Br)CNOC(F)ON  26.4 ± 0.8  85.8 ± 0.8
CC1=C(S)SC1.ClC[C@@H]1C2=C[C@H]21 >> CC1=C(S[C@H]2C=C[C@@H]2CCl)SC1  -73.2 ± 0.8  -1.1 ± 0.8
C=CC1=CC(N)(OC)CCC1 >> C=CC1=CC(=N)CCC1.CO  10.4 ± 0.8  46.7 ± 0.8
C=CC1=CC(N)(OC)CCC1 >> C=CC1C=C(N)CCC1.C=O  15.9 ± 0.8  47.4 ± 0.8
C=CC1=CC(N)(OC)CCC1 >> C=CC1=[C-]C([NH3+])(OC)CCC1  68.3 ± 0.8  77.3 ± 0.8
C=CC1=CC(N)(OC)CCC1 >> C=C/C(=C/C(=N)OC)CCC  7.1 ± 0.8  107.3 ± 0.8
C[C@@H]1N[C@@]1(CN)OCC(=O)O >> C[CH-]/[NH+]=C(\CN)OCC(=O)O  27.4 ± 0.8  63.0 ± 2.2
CCCBN([SiH3])CC >> BN(CC)[SiH2]CCC  -1.7 ± 0.6  63.2 ± 0.6
CCCBN([SiH3])CC >> C/C=N\BCCC.[SiH4]  42.1 ± 0.6  88.4 ± 0.6
CCCBN([SiH3])CC >> C=C.CCCBN[SiH3]  18.4 ± 0.6  88.5 ± 0.6